Calculated reactions and barriers (electronic energies, gas phase; reactants and products apart; closed-shell steps only)

C/C(=C(\Br)[CH2:2][Br:3])[PH2:1] → CC(C(Br)=[CH2:2])=[PH:1].[BrH:3] (loss of hydrogen bromide): broken P1-H4, C2-Br3; formed Br3-H4; Ea = 33.2 ± 0.5 kcal/mol, ΔE = +18.0 ± 0.5 kcal/mol

C/[C:1](P)=C(\Br)[CH2:2][Br:3] → C[C:1](P)(C(Br)=[CH2:2])[Br:3] ([1,3] shift of a group): broken C2-Br3; formed C1-Br3; Ea = 46.1 ± 2.1 kcal/mol, ΔE = +3.7 ± 0.5 kcal/mol

P/C(=C(/Br)[CH2:2][Br:3])[CH3:1] → PC(C(Br)=[CH2:2])=[CH2:1].[BrH:3] (loss of hydrogen bromide): broken C1-H4, C2-Br3; formed Br3-H4; Ea = 52.8 ± 0.5 kcal/mol, ΔE = +22.5 ± 0.5 kcal/mol

C/C([PH2:1])=[C:2](\Br)CBr → CC(=[PH:1])[CH:2](Br)CBr ([1,3] hydrogen shift): broken P1-H3; formed C2-H3; Ea = 64.0 ± 0.5 kcal/mol, ΔE = -2.5 ± 0.5 kcal/mol

---

S=C1C(Br)=N[N:1]2N1[S:2]2 → S=C1C(Br)=N[N:1]=[N+]1[S-:2] (ring opening): broken N1-S2; Ea = 12.8 ± 2.1 kcal/mol, ΔE = -12.9 ± 2.1 kcal/mol

S=C1C(Br)=N[N:1]2S[N:2]12 → [S-]c1c(Br)n[n:1][s+][n:2]1 (ring opening): broken N1-N2; Ea = 17.6 ± 2.1 kcal/mol, ΔE = -25.4 ± 0.6 kcal/mol

---

c1coc(C[C:1]O[CH3:2])c1 → c1coc(C[CH:1]2O[CH2:2]2)c1 (rearrangement): broken C2-H3; formed C1-C2, C1-H3; Ea = 31.8 ± 0.4 kcal/mol, ΔE = -45.7 ± 0.4 kcal/mol

---

Cl/C=C/C([NH2:1])=[S:2].OCC(Cl)=[C:4]=[NH:3] → OC/C(Cl)=[C:4](/[S:2]C(/C=C/Cl)=[NH:1])[NH2:3] (addition): broken N1-H5; formed S2-C4, H5-N3; Ea = 10.5 ± 0.8 kcal/mol, ΔE = -22.1 ± 0.9 kcal/mol

N[C:1](/C=C/Cl)=[S:2].OC[C:4](Cl)=C=[NH:3] → N[C@:1](/C=C/Cl)([SH:2])[C@@:4](Cl)(C#[N:3])CO (addition): broken N3-H5; formed C1-C4, S2-H5; Ea = 11.4 ± 0.8 kcal/mol, ΔE = -28.9 ± 0.9 kcal/mol

NC(=S)/[CH:1]=[CH:2]/Cl.OC[C:4](Cl)=C=[NH:3] → NC(=S)[CH2:1][C@H:2](Cl)[C@@:4](Cl)(C#[N:3])CO (addition): broken N3-H5; formed C1-H5, C2-C4; Ea = 19.6 ± 0.8 kcal/mol, ΔE = -49.0 ± 0.8 kcal/mol

NC(/C=[CH:2]/Cl)=[S:1].OC[C:4](Cl)=C=[NH:3] → N/C(=C\[C@H:2](Cl)[C@@:4](Cl)(C#[N:3])CO)[SH:1] (addition): broken N3-H5; formed S1-H5, C2-C4; Ea = 21.1 ± 0.8 kcal/mol, ΔE = -33.8 ± 0.8 kcal/mol

N=C=C(Cl)C[OH:3].N[C:1](/C=C/Cl)=[S:2] → N=C=C(Cl)C[O:3][C:1](N)(/C=C/Cl)[SH:2] (addition): broken O3-H4; formed C1-O3, S2-H4; Ea = 33.5 ± 0.8 kcal/mol, ΔE = +2.0 ± 0.8 kcal/mol

---

C[C:4](C(O)S)=[CH2:3].O=NC1C(=[CH2:1])[CH2:2]1 → C[C:4]([C@@H](O)S)([CH2:1]C1=[CH:2][C@@H]1N=O)[CH3:3] (addition): broken C2-H5; formed C1-C4, H5-C3; Ea = 41.6 ± 0.8 kcal/mol, ΔE = -18.2 ± 0.8 kcal/mol

---

CO[C:1][CH2:2]S → CO/[CH:1]=[CH:2]/S ([1,2] hydrogen shift): broken C2-H3; formed C1-H3; Ea = 24.6 ± 0.3 kcal/mol, ΔE = -46.6 ± 0.4 kcal/mol

C[O:2][C:1]C[SH:3] → C1[C:1][S:3]1.C[OH:2] (loss of methanol): broken C1-O2, S3-H4; formed C1-S3, O2-H4; Ea = 35.8 ± 0.4 kcal/mol, ΔE = +14.6 ± 0.3 kcal/mol

---

C=N[C@@:1]([C@H](CC)CO)([CH3:2])[Cl:3] → C=N[C:1](C(CC)CO)=[CH2:2].[ClH:3] (loss of hydrogen chloride): broken C1-Cl3, C2-H4; formed Cl3-H4; Ea = 36.1 ± 0.7 kcal/mol, ΔE = +20.8 ± 0.7 kcal/mol

CC[C@@H]([C@@:2](C)(N=[CH2:1])[Cl:3])[CH2:4][OH:5] → CCC(/[C:2](C)=N\[CH3:1])[CH:4]=[O:5].[ClH:3] (loss of hydrogen chloride): broken C2-Cl3, C4-H6, O5-H7; formed C1-H6, Cl3-H7; Ea = 37.6 ± 0.7 kcal/mol, ΔE = +10.0 ± 0.7 kcal/mol

CC[C@H](C[OH:3])[C@](C)(Cl)[N:2]=[CH2:1] → CC[C@@H]1C[O:3][CH2:1][NH:2][C@@]1(C)Cl (rearrangement): broken O3-H4; formed C1-O3, N2-H4; Ea = 55.7 ± 0.8 kcal/mol, ΔE = -11.8 ± 0.7 kcal/mol

C=N[C@](C)(Cl)[C@@H:1](CC)[CH2:2][OH:3] → C=NC(C)(Cl)[CH2:1]CC.[CH2:2]=[O:3] (loss of formaldehyde): broken C1-C2, O3-H4; formed C1-H4; Ea = 98.2 ± 0.7 kcal/mol, ΔE = +18.8 ± 0.7 kcal/mol

---

C/[CH:2]=C/C(N)=[O:3].CN1O[CH2:1]C1O → CN1O[C@H:1]([C@H:2](C)/C=C(/N)[OH:3])[C@@H]1O (addition): broken C1-H4; formed C1-C2, H4-O3; Ea = 58.9 ± 0.8 kcal/mol, ΔE = -6.8 ± 0.8 kcal/mol

---

CC(NO)[CH:3]=[O:4].CN[CH:1](F)C=[O:2] → CN/[C:1](F)=C\[O:2][C@@H:3]([C@H](C)NO)[OH:4] (addition): broken C1-H5; formed O2-C3, H5-O4; Ea = 37.6 ± 0.8 kcal/mol, ΔE = -5.0 ± 0.8 kcal/mol

---

B1SC(=[CH2:1])C2=C1CCC2=[O:2] → [BH-]1=C2CCC3=C2C(=[S+]1)[CH2:1][O:2]3 (ring closure (ring of 5)): formed C1-O2; Ea = 60.1 ± 0.7 kcal/mol, ΔE = +54.1 ± 0.7 kcal/mol

C=C1SBC2=C1C(=[O:1])[CH2:2]C2 → C=C1SBC2=C1C([OH:1])=[CH:2]C2 ([1,3] hydrogen shift): broken C2-H3; formed O1-H3; Ea = 75.7 ± 0.7 kcal/mol, ΔE = +10.7 ± 0.7 kcal/mol

C=C1SBC2=C1[C:1](=O)[CH2:2][CH2:3]2 → C=C1SB/C(=[CH:3]/[CH3:2])C1=[C:1]=O (rearrangement): broken C1-C2, C3-H4; formed C2-H4; Ea = 87.3 ± 0.7 kcal/mol, ΔE = +24.8 ± 0.7 kcal/mol

---

CC(C)(/[C:4](N)=[C:3](/C)[C:2]#[C:1]C)[OH:5] → CC1(C)[C@@:4]2(N)[C:2](=[C:1](C)[O:5]1)[C@@H:3]2C (rearrangement): broken O5-H6; formed C1-O5, C2-C4, C3-H6; Ea = 78.5 ± 0.8 kcal/mol, ΔE = +22.4 ± 0.8 kcal/mol

---

OC[C:1]#C[C:2]1([SiH3])CC[CH2:3][S:4]1 → OC[CH:1]=C=[C:2]([SiH3])CC[CH:3]=[S:4] (rearrangement): broken C2-S4, C3-H5; formed C1-H5; Ea = 53.8 ± 0.7 kcal/mol, ΔE = +12.9 ± 0.7 kcal/mol

C(#C[C:3]1([SiH3:4])CCCS1)[CH2:2][OH:1] → C(=C=[C:3]1CCCS1)=[CH2:2].[OH:1][SiH3:4] (fragmentation): broken O1-C2, C3-Si4; formed O1-Si4; Ea = 54.2 ± 0.7 kcal/mol, ΔE = -7.6 ± 0.7 kcal/mol

OCC#C[C:1]1([SiH3:2])CCC[S:3]1 → OCC#C[CH:1]1CCC[S:3][SiH2:2]1 (rearrangement): broken C1-S3, Si2-H4; formed C1-H4, Si2-S3; Ea = 60.2 ± 0.7 kcal/mol, ΔE = -24.4 ± 0.7 kcal/mol

[SiH3]C1(C#[C:3][CH2:2][OH:1])CCCS1 → [O:1]=[CH2:2].[SiH3]C1(C#[CH:3])CCCS1 (loss of formaldehyde): broken O1-H4, C2-C3; formed C3-H4; Ea = 88.9 ± 0.7 kcal/mol, ΔE = +20.3 ± 0.7 kcal/mol